Calculated relative energies of isomers, kJ/mol (electronic energies, gas phase; best shapes found; ±3 kJ/mol)

CC(=N)/C(F)=C/CNN < C=C(N)/C(F)=C/CNN < N=C1CC1(F)CCNN < [CH-]=C([NH3+])/C(F)=C/CNN
0, 14, 120, 311